Loss of methane: 13 computed examples (gas phase, electronic energies; products apart; closed-shell steps only)

barrier, reaction energy in kJ/mol
C=C(C)/C(=C/O)CC → C.C=C(C)C(=C)C=O: 284 ± 2, 51 ± 1
CC(=O)CC(C)P(=O)(O)O → C.CC1CC(=O)OP1(=O)O: 298 ± 3, 30 ± 3
CC(C)/C=C(/N)NO → C.C/C=C/C(N)=N\O: 312 ± 2, 5 ± 2
CNC(C)(Cl)N=C(C)C → C.C=C(C)/N=C(\Cl)NC: 314 ± 3, 51 ± 3
CO[C@](C)(O)[C@@](C)(O)OO → C.COC(=O)C(C)(O)OO: 349 ± 2, -19 ± 2
C/C=C(/CC)C(C)CF → C.C=C/C(=C\CF)CC: 367 ± 3, 82 ± 3
CC1(C)N[C@H]2C[C@@]2(C)S1 → C.CC1=N[C@H]2C[C@@]2(C)S1: 398 ± 3, 10 ± 3
CSCC(C)P(C)(C)=O → C.CSC/C(C)=[P+](\C)[O-]: 408 ± 3, 170 ± 3
CC(C)P(C)(C)=O → C.CC(C)=[P+](C)[O-]: 412 ± 2, 176 ± 2
CCOC(C)(CN)C(C)=N → C.CCOC(C)(C#N)CN: 420 ± 3, 26 ± 3
CC(CCN)P(C)(C)=O → C.C/C(CCN)=[P+](\C)[O-]: 428 ± 3, 182 ± 3
CC(CC(C)(C)C)OS(=O)(=O)O → C.CC(C)=CC(C)OS(=O)(=O)O: 457 ± 4, 85 ± 4
CCC/C(C)=C/[SiH3] → C.CCCC#C[SiH3]: 467 ± 2, 99 ± 2